Calculated reactions (gas phase, no zero-point energy; relative to separate molecules; closed-shell steps only; ±0.7 kcal/mol)

Reactions of C=CC(=O)CCF.C=[O+][O-]
1. C=CC1(CCF)OCOO1; Ea = -3.6 kcal/mol  ([3+2] cycloaddition)
2. O=C(CCF)C1COOC1; Ea = -3.0 kcal/mol  ([3+2] cycloaddition)
3. O=C(CCF)C1CCOO1; Ea = -2.3 kcal/mol  ([3+2] cycloaddition)
4. C=C/C(=C/CF)OCOO; Ea = 8.2 kcal/mol  (addition)
5. C=CC(=O)CC(F)COO; Ea = 27.9 kcal/mol  (addition)


Reactions of C=C(O)N1CO1.OC(O)(F)Cl
1. CC(O)(Cl)N1CO1.O=C(O)F; Ea = 23.0 kcal/mol


Reactions of CC#CC(C)(F)C(C)C
1. C=C(C#CC)C(C)C.F; Ea = 56.3 kcal/mol  (loss of hydrogen fluoride)
2. CC#CC(C)=C(C)C.F; Ea = 58.9 kcal/mol  (loss of hydrogen fluoride)
3. CC(F)=C=C(C)C(C)C; Ea = 59.8 kcal/mol  ([1,3] shift of a group)
4. C=C=C=C(C)C(C)C.F; Ea = 66.7 kcal/mol  (loss of hydrogen fluoride)
5. CC1=C[C@@](C)(F)[C@@H](C)C1; Ea = 80.8 kcal/mol
6. C#CC.C=C(F)C(C)C; Ea = 104.7 kcal/mol
7. C/C=C1/CC1(F)C(C)C; Ea = 108.8 kcal/mol
8. C/C=C1/C(C)(C)C1(C)F; Ea = 110.4 kcal/mol